Calculated relative energies of isomers, kJ/mol (electronic energies, gas phase; best shapes found)

C=C1CCNB1C < CB1NC[C@@H]2C[C@H]12 < C=CC(=C)B(C)N < C=C1CC=[NH+][BH-]1C
0, 23 ± 2, 32 ± 2, 136 ± 2

C[C@@]1(N)C[C@@H](CC=O)C1=S < CC(N)(C=S)C/C=C/C=O < CC1(N)CC(CC=O)=C1S < C[C@@]1(N)CC2=C1S[C@@H](O)C2 < C[C@@]1(N)C[C@@H](/C=C/O)C1=S < CC1(CCCC=O)NC1=S < C[C@@]1(N)C[C@H]2C=CO[C@@]21S
0, 5 ± 3, 13 ± 3, 28 ± 3, 36 ± 3, 46 ± 3, 163 ± 3

C=CC(=C)N=C=NN < C=C=CCN(N)C#N < NN1CC=C2CN=C21 < C=C=CCN1NC1=N
0, 34 ± 2, 64 ± 2, 123 ± 2

[C-]#[N+]C(=C)N=O < C=C=[N+]=C=N[O-] < O=NC12CC1=N2
0, 40 ± 9, 212 ± 9

CO[C@@H]1CCO[C@@H]1N < COC(C=N)CCO < C[OH+][CH-]CCOC=N
0, 43 ± 2, 342 ± 2

C#COC(N)N1CC1 < C#C/C=N/CCON < C=NCC=C=CON < C#C/C=N\CC[NH2+][O-] < C#CC(ON)N1CC1
0, 64 ± 2, 77 ± 2, 115 ± 2, 129 ± 2

CC1C(=O)CC=C1F < CC1=C(O)CC=C1F < CC1C(O)=CC=C1F < C=C/C(F)=C(/C)C=O < C/C=C(F)/C=C\C=O < C/C=C(F)\C=C/C=O < C=C/C(F)=C\CC=O
0, 33 ± 2, 50 ± 2, 65 ± 2, 75 ± 2, 83 ± 2, 93 ± 2

C=NC(N=C)=NO < C=NC(=[N+]=C)N[O-] < C=N/C(N=O)=N/C
0, 58 ± 9, 79 ± 9

CC(C)C1CCC1=O < CC(C)CCC=C=O < C=C/C(O)=C/C(C)C < CC(C)C1CC=C1O
0, 16 ± 1, 27 ± 1, 62 ± 1

C/C=N\C(C)=N < CCN=C=NC < CCN1CC1=N < CCN1N=C1C
0, 38 ± 2, 126 ± 2, 200 ± 2